Calculated reaction path (electronic energies, gas phase; ±0.6 kcal/mol)

CC(C)(N)C(F)S → CC(C)(N)C=S.F (loss of hydrogen fluoride)

Start (Å)
C 0.15 -0.98 -1.20
C -0.14 -0.26 0.11
C -1.65 -0.21 0.35
N 0.46 -1.03 1.20
C 0.37 1.18 0.05
F 0.02 1.83 1.22
S 2.16 1.25 -0.16
H -0.34 -1.95 -1.19
H -0.23 -0.40 -2.05
H 1.22 -1.13 -1.35
H -2.15 0.38 -0.42
H -1.87 0.24 1.32
H -2.05 -1.22 0.34
H 1.46 -1.11 1.08
H 0.31 -0.54 2.08
H -0.11 1.73 -0.76
H 2.21 2.56 -0.40

Saddle point (Å), 45.0 kcal/mol above the start
C 0.07 -1.11 -1.24
C -0.09 -0.26 0.03
C -1.57 -0.10 0.37
N 0.57 -0.94 1.13
C 0.50 1.08 -0.33
F 0.28 2.06 1.10
S 2.22 1.35 -0.38
H -0.40 -2.07 -1.07
H -0.39 -0.63 -2.10
H 1.13 -1.27 -1.45
H -2.11 0.39 -0.45
H -1.69 0.50 1.27
H -2.01 -1.08 0.54
H 1.57 -0.96 0.95
H 0.44 -0.41 1.98
H -0.12 1.69 -0.98
H 1.42 2.10 0.85

Product (Å), 4.8 kcal/mol from the start
C -0.01 -1.31 -1.16
C -0.24 -0.14 -0.20
C -1.71 0.27 -0.20
N 0.12 -0.56 1.13
C 0.54 1.04 -0.76
F 2.17 0.97 2.92
S 1.71 1.90 -0.05
H -0.64 -2.14 -0.85
H -0.26 -1.04 -2.18
H 1.03 -1.63 -1.13
H -2.04 0.58 -1.20
H -1.89 1.09 0.49
H -2.31 -0.59 0.11
H 1.10 -0.82 1.19
H -0.03 0.17 1.81
H 0.25 1.32 -1.77
H 2.04 1.22 2.03

Changing bonds at start, saddle and product (Å; atoms numbered as listed): C5–F6 1.39, 1.75, 4.02; S7–H17 1.34, 1.64, 2.21; F6–H17 2.82, 1.16, 0.93


CC[C@@](C)(F)[C@@H](C)NO → CC/C(C)=C(\C)NO.F (loss of hydrogen fluoride)

Start (Å)
C 0.04 0.12 -2.17
C -0.21 -1.07 -1.25
C -0.66 -0.75 0.16
C -2.06 -0.17 0.21
F -0.73 -2.00 0.81
C 0.32 0.06 1.03
C 1.74 -0.49 1.01
N 0.24 1.48 0.68
O 0.95 2.20 1.71
H 0.95 0.66 -1.91
H 0.16 -0.22 -3.19
H -0.79 0.82 -2.15
H -0.99 -1.71 -1.68
H 0.69 -1.69 -1.19
H -2.11 0.78 -0.30
H -2.75 -0.87 -0.26
H -2.37 -0.02 1.24
H -0.08 -0.01 2.04
H 2.19 -0.37 0.02
H 1.75 -1.54 1.27
H 2.35 0.06 1.72
H 0.83 1.65 -0.13
H 0.28 2.81 2.03

Saddle point (Å), 58.0 kcal/mol above the start
C 0.10 -0.76 -2.34
C -0.24 -1.38 -0.98
C -0.60 -0.29 -0.02
C -1.97 0.28 -0.11
F -0.98 -1.53 1.54
C 0.41 0.36 0.74
C 1.89 0.14 0.50
N 0.04 1.66 1.27
O 0.68 1.82 2.55
H 0.94 -0.08 -2.27
H 0.37 -1.55 -3.04
H -0.75 -0.22 -2.75
H -1.09 -2.05 -1.07
H 0.60 -1.95 -0.60
H -1.97 1.02 -0.92
H -2.68 -0.51 -0.34
H -2.24 0.79 0.80
H -0.05 -0.52 1.51
H 2.25 0.72 -0.35
H 2.13 -0.90 0.33
H 2.43 0.47 1.39
H 0.49 2.38 0.71
H -0.06 1.82 3.15

Product (Å), 8.5 kcal/mol from the start
C 0.20 -0.77 -2.53
C -0.16 -1.29 -1.14
C -0.50 -0.15 -0.20
C -1.96 0.23 -0.18
F -1.06 -0.93 2.75
C 0.44 0.51 0.49
C 1.92 0.23 0.45
N 0.03 1.63 1.30
O 0.68 1.53 2.59
H 1.11 -0.17 -2.49
H 0.37 -1.60 -3.22
H -0.59 -0.15 -2.94
H -1.03 -1.94 -1.21
H 0.65 -1.89 -0.74
H -2.27 0.53 -1.18
H -2.57 -0.63 0.10
H -2.15 1.05 0.51
H -0.68 -0.73 1.93
H 2.43 1.05 -0.06
H 2.15 -0.69 -0.08
H 2.32 0.17 1.46
H 0.45 2.48 0.92
H -0.05 1.24 3.15

Bond lengths, start to saddle to product (Å; atoms in order): C3–F5 1.41, 2.03, 3.10; C6–H18 1.09, 1.26, 2.20; F5–H18 2.43, 1.37, 0.93